Isomers, calculated energies in kJ/mol (electronic energies, gas phase; best shapes found; ±3 kJ/mol)

CCC/C(Cl)=C(/C)N=C=S  0
C=C(Cl)/C(C)=N\C(=S)CC  66
C=C(Cl)/C(C)=N\C(S)=C/C  99
CC/C(S)=N/C1(C)C=C1Cl  218

C=CC/C(CCC)=N/C  0
C=CC/C(CCC)=N\C  3
C=N[C@@]1(CCC)C[C@H]1C  31

C=CO[SiH](N)C(C)C  0
CC(C)(CC=O)[SiH2]N  103
C[C@@H]1OC(C)(C)[Si@H]1N  147
CC1(C)OCCN[SiH2]1  153
C=COC(C)(C)[SiH2]N  186

O=C(O)C(=O)CC(F)F  0
O=C(O)/C(O)=C/C(F)F  15
O=C1OC1(O)CC(F)F  123

C=C1C(C)=CNCC1CF  0
CC1=C(C)C(CF)CN=C1  3
C=N/C=C(/C)C(=C)CCF  99

C/C(S)=C(\CF)SN=N  0
CC(=S)C1(CF)NNS1  73
C/C([S-])=C(\CF)SN=[NH2+]  100